[R]CCCl with 2-methoxybutadiene (addition): computed barriers against R (gas phase, electronic energies; relative to separate molecules; closed-shell steps only; lowest routes found)

R = 2-oxopropyl: C=CC(=C)OC.CC(=O)CCCCl → CO/C(C)=C/CC(Cl)CCC(C)=O

| R | barrier (kJ/mol) | reaction energy (kJ/mol) |
|---|---|---|
| silyl | 222 ± 9 | -99 ± 3 |
| H | 225 ± 9 | -99 ± 3 |
| acetyl | 227 ± 9 | -96 ± 4 |
| mercapto | 227 ± 9 | -89 ± 3 |
| 2-oxopropyl | 240 ± 9 | -97 ± 4 |